Easiest reactions found, calculated (gas phase, electronic energies; products apart; closed-shell steps only; machine-learned potential)

product, barrier, reaction energy (kcal/mol)

# N#CCCC(=N)B(O)O
N=C1CCC(B(O)O)=N1	67 ± 1	-5 ± 1
NC1(B(O)O)CC=C=N1	77 ± 1	75 ± 2
N#CCCC1(N)OB1O	78 ± 1	32 ± 1
CCC#N.N#CB(O)O	105 ± 1	2 ± 1

* * *

# CCC=N
C/C=C/N	69 ± 1	2 ± 1
C/C=C\N	73 ± 1	2 ± 1
NC1CC1	76 ± 1	13 ± 1
CC1CN1	78 ± 2	16 ± 1
C=C.C=N	86 ± 2	32 ± 1
C#N.CC	102 ± 1	9 ± 1